Computed reactions, easiest found (gas phase, electronic energies; reactants and products apart; closed-shell steps only; machine-learned potential)

Reactant: C#C/C(C#N)=C1/CC(=C)O1
Product: C#CC(=C=O)C#N.C=C=C
Barrier: 254 ± 3 kJ/mol
Reaction energy: 124 ± 3 kJ/mol

Reactant: C#C/C(C#N)=C1/CC(=C)O1
Product: C#C/C(C#N)=C1\O[C@H]2C[C@@H]12
Barrier: 307 ± 9 kJ/mol
Reaction energy: 67 ± 3 kJ/mol

Reactant: C/C(N)=C1\C=CCO1
Product: C=C/C=C(\[O-])C(C)=[NH2+]
Barrier: 164 ± 3 kJ/mol
Reaction energy: 59 ± 2 kJ/mol

Reactant: C/C(N)=C1\C=CCO1
Product: CC(=N)C1=CCCO1
Barrier: 326 ± 2 kJ/mol
Reaction energy: -8 ± 2 kJ/mol

Reactant: C/C(N)=C1\C=CCO1
Product: C=C(N)C1=CCCO1
Barrier: 371 ± 2 kJ/mol
Reaction energy: 12 ± 2 kJ/mol

Reactant: CC(=O)C(=O)C(C)(P)Cl
Product: C[C@]1(O)P[C@](C)(Cl)C1=O
Barrier: 184 ± 9 kJ/mol
Reaction energy: 3 ± 3 kJ/mol

Reactant: CC(=O)C(=O)C(C)(P)Cl
Product: CC(=O)C(=O)C(C)=P.Cl
Barrier: 216 ± 3 kJ/mol
Reaction energy: 62 ± 3 kJ/mol

Reactant: CC(=O)C(=O)C(C)(P)Cl
Product: CC(=O)[C@]1(O)P[C@]1(C)Cl
Barrier: 225 ± 3 kJ/mol
Reaction energy: 20 ± 3 kJ/mol

Reactant: CC(=O)C(=O)C(C)(P)Cl
Product: CC(=O)C=O.CC(=P)Cl
Barrier: 254 ± 3 kJ/mol
Reaction energy: 106 ± 3 kJ/mol

Reactant: CC(=O)C(=O)C(C)(P)Cl
Product: C=C(P)C(=O)C(C)=O.Cl
Barrier: 263 ± 3 kJ/mol
Reaction energy: 67 ± 3 kJ/mol

Reactant: CC(=O)C(=O)C(C)(P)Cl
Product: C[C@H]1OP[C@](C)(Cl)C1=O
Barrier: 283 ± 3 kJ/mol
Reaction energy: -78 ± 3 kJ/mol

Reactant: CC(=O)C(=O)C(C)(P)Cl
Product: C.CC(=O)C(=O)C(=P)Cl
Barrier: 342 ± 9 kJ/mol
Reaction energy: 93 ± 3 kJ/mol

Reactant: C1COC2(C1)CO2
Product: O=CC1CCCO1
Barrier: 185 ± 1 kJ/mol
Reaction energy: -61 ± 1 kJ/mol

Reactant: C1COC2(C1)CO2
Product: OCC1=CCCO1
Barrier: 218 ± 1 kJ/mol
Reaction energy: -36 ± 1 kJ/mol

Reactant: C1COC2(C1)CO2
Product: O=C1CCCOC1
Barrier: 249 ± 1 kJ/mol
Reaction energy: -83 ± 1 kJ/mol

Reactant: C1COC2(C1)CO2
Product: OC[C@]12C[C@H]1CO2
Barrier: 327 ± 1 kJ/mol
Reaction energy: 105 ± 1 kJ/mol

Reactant: C1COC2(C1)CO2
Product: C=CCC1(O)CO1
Barrier: 353 ± 1 kJ/mol
Reaction energy: 32 ± 1 kJ/mol

Reactant: C1COC2(C1)CO2
Product: OCC/C=C1\CO1
Barrier: 370 ± 1 kJ/mol
Reaction energy: 97 ± 1 kJ/mol

Reactant: C#CC(Cl)CO.CC(=C=O)SS
Product: C[C@]1(SS)C(=O)C=C1[C@@H](Cl)CO
Barrier: 122 ± 4 kJ/mol
Reaction energy: -171 ± 4 kJ/mol

Reactant: C#CC(Cl)CO.CC(=C=O)SS
Product: C=C(SS)C(=O)/C=C/C(Cl)CO
Barrier: 150 ± 4 kJ/mol
Reaction energy: -166 ± 4 kJ/mol

Reactant: C#CC(Cl)CO.CC(=C=O)SS
Product: CC(SS)C(=O)C=C=C(Cl)CO
Barrier: 161 ± 4 kJ/mol
Reaction energy: -131 ± 4 kJ/mol

Reactant: C#CC(Cl)CO.CC(=C=O)SS
Product: CC(C=O)(C=C=C(Cl)CO)SS
Barrier: 175 ± 4 kJ/mol
Reaction energy: -103 ± 4 kJ/mol

Reactant: C#CC(Cl)CO.CC(=C=O)SS
Product: CC(=S)C(=O)/C(=C\S)C(Cl)CO
Barrier: 199 ± 4 kJ/mol
Reaction energy: -178 ± 4 kJ/mol

Reactant: C#CNCCl.C/C=N/N=C\Cl
Product: CC(C=C=NCCl)N/N=C\Cl
Barrier: 77 ± 3 kJ/mol
Reaction energy: -138 ± 3 kJ/mol